Calculated reactions, lowest barriers found (gas phase, electronic energies; reactants and products apart; closed-shell steps only)

# B.CS(=O)c1ccccc1

| product | barrier (kcal/mol) | reaction energy (kcal/mol) | kind |
|---|---|---|---|
| BC1C=CCC=C1S(C)=O | 37.3 ± 0.7 | -2.1 ± 0.7 | addition |
| BC1C=CCC(S(C)=O)=C1 | 38.1 ± 0.7 | -1.9 ± 0.7 | addition |
| BC1(S(C)=O)C=CCC=C1 | 40.1 ± 0.8 | -1.3 ± 0.7 | addition |
| BC1C=CC(S(C)=O)C=C1 | 40.8 ± 0.8 | -0.4 ± 0.7 | addition |

# CS(=O)(=O)CC(=O)/N=C\C#N

| product | barrier (kcal/mol) | reaction energy (kcal/mol) | kind |
|---|---|---|---|
| C=S(C)(=O)OC(C#N)N=C=O | 52.7 ± 0.8 | +43.7 ± 0.8 | [3,3] sigmatropic shift |
| C=S1(=O)CC(=O)NC(C#N)O1 | 63.2 ± 0.8 | +33.5 ± 0.8 |  |
| CS(=O)(=O)C=C=O.N#CC=N | 64.5 ± 0.8 | +28.2 ± 0.8 |  |
| C=S(=O)(O)CC(=O)/N=C\C#N | 65.2 ± 0.8 | +47.6 ± 0.8 | [1,3] hydrogen shift |
| CS(=O)(=O)/C=C(O)\N=C/C#N | 66.2 ± 0.8 | +14.1 ± 0.8 | [1,3] hydrogen shift |
| CS(=O)(=O)C1C(=N)C=NC1=O | 70.0 ± 0.8 | -6.7 ± 0.8 |  |

# C[C@@H]1OC[C@H]2C[C@@H]2S1

| product | barrier (kcal/mol) | reaction energy (kcal/mol) | kind |
|---|---|---|---|
| C=COC[C@H]1C[C@@H]1S | 45.2 ± 2.1 | -6.7 ± 0.6 |  |
| C=CS[C@H]1C[C@@H]1CO | 59.8 ± 0.6 | -12.4 ± 0.6 |  |
| C=C1C[C@@H]1S[C@H](C)O | 69.6 ± 0.6 | -5.7 ± 0.6 |  |

# CC(=O)CC(=O)/N=C\C1CC1

| product | barrier (kcal/mol) | reaction energy (kcal/mol) | kind |
|---|---|---|---|
| C/C(O)=C\C(=O)/N=C\C1CC1 | 60.4 ± 0.8 | +6.3 ± 0.8 | [1,3] hydrogen shift |
| CCC=C=NC(=O)CC(C)=O | 64.2 ± 0.8 | +3.1 ± 0.8 |  |
| CC(=O)C[C@@]1(O)N=C[C@@H]2C[C@@H]21 | 73.7 ± 0.8 | -3.9 ± 0.8 |  |
| CC(=O)CC1=NCC2(CC2)O1 | 77.8 ± 0.8 | -0.2 ± 0.8 |  |

# C=[O+][O-].CC(C)c1ccccc1

| product | barrier (kcal/mol) | reaction energy (kcal/mol) | kind |
|---|---|---|---|
| CC(C)C1=CC=C[C@@H]2COO[C@H]12 | 5.8 ± 0.5 | -32.5 ± 0.5 | [3+2] cycloaddition |
| CC(C)C1=C[C@@H]2OOC[C@@H]2C=C1 | 6.5 ± 0.5 | -32.8 ± 0.5 | [3+2] cycloaddition |
| CC(C)[C@@]12C=CC=C[C@@H]1OOC2 | 7.7 ± 0.5 | -31.7 ± 0.5 | [3+2] cycloaddition |
| C=O.CC(CO)c1ccccc1 | 19.6 ± 0.5 | -89.4 ± 0.5 |  |

# P.c1ccc(-c2ccco2)cc1

| product | barrier (kcal/mol) | reaction energy (kcal/mol) | kind |
|---|---|---|---|
| PC1(c2ccccc2)C=CCO1 | 40.9 ± 0.8 | +1.9 ± 0.8 | addition |
| PC1(c2ccccc2)CC=CO1 | 50.7 ± 2.2 | -1.4 ± 0.8 | addition |
| P[C@@H]1C=CO[C@H]1c1ccccc1 | 52.0 ± 2.2 | -1.8 ± 0.8 | addition |
| PC1C=CC(c2ccco2)=CC1 | 58.1 ± 2.2 | +9.1 ± 0.9 | addition |
| P[C@@H]1C=CC=C[C@H]1c1ccco1 | 63.0 ± 2.2 | +13.2 ± 0.8 | addition |